Calculated reactions (electronic energies, gas phase; relative to separate molecules; products apart, ions in contact; closed-shell steps only; from a machine-learned potential)

reactant: CC#C/C=C/[C:1](OC)=[O:2].C[SH:3]
product: CC#C/C=C/[C:1](OC)([OH:2])[S:3]C
bonds: broken S3–H4; formed C1–S3, O2–H4
reaction energy: 5 ± 1 kcal/mol
barrier: 40 ± 1 kcal/mol

reactant: CC#C/[CH:1]=C/C(OC)=[O:2].S[CH3:3]
product: CC#C[CH:1](/C=C(/OC)[OH:2])[CH2:3]S
bonds: broken C3–H4; formed C1–C3, O2–H4
reaction energy: 6 ± 1 kcal/mol
barrier: 56 ± 1 kcal/mol

---

reactant: CO[CH2:1]/C=[N+](/C)[CH2:2][O:3]C
product: CO/[CH:1]=C/[N+](C)=[CH2:2].C[OH:3]
bonds: broken C1–H4, C2–O3; formed H4–O3
reaction energy: 7 ± 1 kcal/mol
barrier: 39 ± 1 kcal/mol

reactant: COC/[N+](=C\[CH2:2][O:3]C)[CH3:1]
product: COC[N+](C=[CH2:2])=[CH2:1].C[OH:3]
bonds: broken C1–H4, C2–O3; formed O3–H4
reaction energy: 13 ± 1 kcal/mol
barrier: 79 ± 1 kcal/mol

reactant: COC/C=[N+](/C)[CH2:1][O:2][CH3:3]
product: COC/C=[N+](/C)[CH:1]=[O:2].[CH4:3]
bonds: broken C1–H4, O2–C3; formed C3–H4
reaction energy: 4 ± 1 kcal/mol
barrier: 90 ± 1 kcal/mol

reactant: CO[CH2:2]/C=[N+:1](/C)C[O:3][CH3:4]
product: CO/[CH:2]=C/[N+:1](C)(C[OH:3])[CH3:4]
bonds: broken C2–H5, O3–C4; formed N1–C4, H5–O3
reaction energy: -5 ± 1 kcal/mol
barrier: 104 ± 2 kcal/mol

---

reactant: N/C=C/CN[N:1]1CS[NH:3][CH2:2]1
product: N/C=C/CN[NH:1]CS[N:3]=[CH2:2]
bonds: broken N1–C2, N3–H4; formed N1–H4
reaction energy: 15 ± 1 kcal/mol
barrier: 61 ± 1 kcal/mol

reactant: C(/[NH2:1])=[CH:2]\CNN1CNSC1
product: C(=[NH:1])[CH2:2]CNN1CNSC1
bonds: broken N1–H3; formed C2–H3
reaction energy: 0 ± 1 kcal/mol
barrier: 71 ± 1 kcal/mol

reactant: N/[CH:1]=[CH:2]/CNN1CSN[CH2:3]1
product: N[C@@H:1]1[CH2:2]CNN2CSN[C@@H:3]21
bonds: broken C3–H4; formed C1–C3, C2–H4
reaction energy: -17 ± 1 kcal/mol
barrier: 91 ± 2 kcal/mol

---

reactant: COC(=O)/[CH:2]=[CH:1]\F.COC(C=[CH2:4])=[CH2:3]
product: COC(=O)[C@@H:2]1[C@H:1](F)[CH2:3]C(OC)=C[CH2:4]1
bonds: formed C1–C3, C2–C4
reaction energy: -48 ± 1 kcal/mol
barrier: 21 ± 1 kcal/mol

reactant: COC(=O)/[CH:2]=[CH:1]\F.COC(C=[CH2:4])=[CH2:3]
product: COC(=O)[C@H:2]1[C@@H:1](F)[CH2:4]C=C(OC)[CH2:3]1
bonds: formed C1–C4, C2–C3
reaction energy: -48 ± 1 kcal/mol
barrier: 23 ± 1 kcal/mol

reactant: C=[CH:4]C(OC)=[CH2:3].COC(=O)/[CH:2]=[CH:1]\F
product: C=[C:4]=C(OC)[CH2:3][CH:1](F)[CH2:2]C(=O)OC
bonds: broken C4–H5; formed C1–C3, C2–H5
reaction energy: -12 ± 1 kcal/mol
barrier: 38 ± 1 kcal/mol

reactant: C=[CH:4]C(OC)=[CH2:3].COC(=O)/[CH:2]=[CH:1]\F
product: C=[C:4]=C(OC)[CH2:3][CH:2](C(=O)OC)[CH2:1]F
bonds: broken C4–H5; formed C1–H5, C2–C3
reaction energy: -10 ± 1 kcal/mol
barrier: 47 ± 1 kcal/mol

---

reactant: COC(=O)/[CH:2]=[CH:1]/Br.C[SH:3]
product: COC(=O)[CH2:2][CH:1](Br)[S:3]C
bonds: broken S3–H4; formed C1–S3, C2–H4
reaction energy: -25 ± 1 kcal/mol
barrier: 47 ± 1 kcal/mol

reactant: COC(/C=[CH:1]/Br)=[O:2].S[CH3:3]
product: CO/C(=C/[CH:1](Br)[CH2:3]S)[OH:2]
bonds: broken C3–H4; formed C1–C3, O2–H4
reaction energy: -3 ± 1 kcal/mol
barrier: 58 ± 1 kcal/mol

---

reactant: C/C(Cl)=C1/C=NC[NH:1]C1=[S:2]
product: C/C(Cl)=C1/C=NC[N:1]=C1[SH:2]
bonds: broken N1–H3; formed S2–H3
reaction energy: 10 ± 1 kcal/mol
barrier: 34 ± 1 kcal/mol

reactant: C/[C:1](Cl)=C1/C=N[CH2:2]NC1=S
product: C[CH:1](Cl)c1cn[cH:2][nH]c1=S
bonds: broken C2–H3; formed C1–H3
reaction energy: -22 ± 1 kcal/mol
barrier: 63 ± 1 kcal/mol

reactant: C/C(Cl)=C1\C(=[S:4])[NH:3][CH2:2]N=[CH:1]1
product: C/C(Cl)=C1\C(=[NH:3])[S:4][CH:1]1N=[CH2:2]
bonds: broken C2–N3; formed C1–S4
reaction energy: 23 ± 1 kcal/mol
barrier: 64 ± 1 kcal/mol

reactant: C/C(Cl)=C1/C=N[CH2:1][NH:2][C:3]1=S
product: C/C(Cl)=C(/C=N\[CH:1]=[NH:2])[CH:3]=S
bonds: broken C1–H4, N2–C3; formed C3–H4
reaction energy: 28 ± 1 kcal/mol
barrier: 73 ± 1 kcal/mol

reactant: C/C(Cl)=[C:1]1/C=N[CH2:2][NH:3][C:4]1=S
product: CC(Cl)=[C:1]=CN=[CH2:2].S=[C:4]=[NH:3]
bonds: broken C1–C4, C2–N3
reaction energy: 51 ± 1 kcal/mol
barrier: 79 ± 1 kcal/mol

reactant: C/C(Cl)=C1/C=[N:1]C[NH:2]C1=S
product: C/C(Cl)=C1/C=[NH+:1]C[N:2]=C1[S-]
bonds: broken N2–H3; formed N1–H3
reaction energy: 33 ± 1 kcal/mol
barrier: 80 ± 1 kcal/mol

---

reactant: C/C(F)=C\[C@]1(C)S[C@@H:2]([SH:3])[O:1]1
product: C/C(F)=C\C(C)(S[CH:2]=[S:3])[OH:1]
bonds: broken O1–C2, S3–H4; formed O1–H4
reaction energy: -10 ± 1 kcal/mol
barrier: 40 ± 1 kcal/mol

reactant: C/C(F)=C\[C@@]1(C)O[C@H:1]([SH:2])[S:3]1
product: C/C(F)=C\C(C)(O[CH:1]=[S:2])[SH:3]
bonds: broken C1–S3, S2–H4; formed S3–H4
reaction energy: -6 ± 1 kcal/mol
barrier: 41 ± 1 kcal/mol

---

reactant: COC(=O)/[CH:2]=[CH:1]\c1ccncc1.[SH2:3]
product: COC(=O)[CH2:2][CH:1](c1ccncc1)[SH:3]
bonds: broken S3–H4; formed C1–S3, C2–H4
reaction energy: -22 ± 1 kcal/mol
barrier: 48 ± 1 kcal/mol

reactant: COC(=O)/[CH:1]=C\c1ccnc[cH:2]1.[SH2:3]
product: COC(=O)[CH:1](/C=C1/C=CN=C[CH2:2]1)[SH:3]
bonds: broken S3–H4; formed C1–S3, C2–H4
reaction energy: 8 ± 1 kcal/mol
barrier: 49 ± 1 kcal/mol

---

reactant: CC[C:1](N)([OH:2])[Cl:3]
product: CC[C:1](N)=[O:2].[ClH:3]
bonds: broken C1–Cl3, O2–H4; formed Cl3–H4
reaction energy: -4 ± 1 kcal/mol
barrier: 10 ± 1 kcal/mol

reactant: CC[C:1](O)([NH2:2])[Cl:3]
product: CC[C:1](O)=[NH:2].[ClH:3]
bonds: broken C1–Cl3, N2–H4; formed Cl3–H4
reaction energy: 7 ± 1 kcal/mol
barrier: 17 ± 1 kcal/mol

reactant: CC[C:1](Cl)([NH2:2])[OH:3]
product: CC[C:1](Cl)=[O:3].[NH3:2]
bonds: broken C1–N2, O3–H4; formed N2–H4
reaction energy: 4 ± 1 kcal/mol
barrier: 38 ± 1 kcal/mol

reactant: CC[C:1](Cl)([NH2:2])[OH:3]
product: CC[C:1](Cl)=[NH:2].[OH2:3]
bonds: broken C1–O3, N2–H4; formed O3–H4
reaction energy: 12 ± 1 kcal/mol
barrier: 61 ± 1 kcal/mol

---

reactant: COC(/C=[CH:1]\S(C)(=O)=O)=[O:2].N[NH2:3]
product: CO/C(=C/[CH:1](S(C)(=O)=O)[NH:3]N)[OH:2]
bonds: broken N3–H4; formed C1–N3, O2–H4
reaction energy: -5 ± 1 kcal/mol
barrier: 17 ± 1 kcal/mol

reactant: CO[C:1](/C=C\S(C)(=O)=O)=[O:2].N[NH2:3]
product: CO[C:1](/C=C\S(C)(=O)=O)([OH:2])[NH:3]N
bonds: broken N3–H4; formed C1–N3, O2–H4
reaction energy: -3 ± 1 kcal/mol
barrier: 39 ± 1 kcal/mol

reactant: COC(=O)/C=C\[S:1](=O)(=O)[CH3:2].N[NH2:3]
product: COC(=O)/C=C\[S:1](=O)(=O)[NH:3]N.[CH4:2]
bonds: broken S1–C2, N3–H4; formed S1–N3, C2–H4
reaction energy: -6 ± 1 kcal/mol
barrier: 87 ± 2 kcal/mol

---

reactant: COC(=O)/[CH:1]=C\C#[N:2].C[NH:3]C
product: COC(=O)[CH:1](C=C=[NH:2])[N:3](C)C
bonds: broken N3–H4; formed C1–N3, N2–H4
reaction energy: 5 ± 1 kcal/mol
barrier: 39 ± 1 kcal/mol

---

reactant: COC(=O)/[CH:2]=[CH:1]\C(=O)O.[N+](=[CH2:3])=[N-:4]
product: COC(=O)[C@@H:2]1[C@H:1](C(=O)O)[CH2:3]N=[N:4]1
bonds: formed C1–C3, C2–N4
reaction energy: -35 ± 1 kcal/mol
barrier: 10 ± 1 kcal/mol

reactant: COC(=O)/C=C\[C:1](O)=[O:2].[N+](=[CH2:3])=[N-:4]
product: COC(=O)/C=C\[C:1]1(O)[O:2][CH2:3]N=[N:4]1
bonds: formed C1–N4, O2–C3
reaction energy: -10 ± 1 kcal/mol
barrier: 32 ± 1 kcal/mol